Computed activation energies (electronic energies, gas phase; relative to separate molecules; closed-shell steps only)

product, barrier (kJ/mol)

From CC1OCNC=C1CCl
C=C1[C@H](Cl)NCO[C@H]1C	115 ± 3
C/C=C(/C=N)CCl.C=O	165 ± 3
C/C=C(\C=N)CCl.C=O	185 ± 3
C.ClCC1=COCN=C1	346 ± 3

From O=C=C1OCOCC1S
O=C1S[C@H]2COCO[C@H]12	166 ± 3
O=C(S)C1=CCOCO1	167 ± 3
C1OC[C@H]2S[C@H]2O1.[C-]#[O+]	187 ± 3
OC1=C2OCOCC2S1	278 ± 3
C=C(S)C(=C=O)OCO	329 ± 3
COCOC(=C=O)C=S	442 ± 3

From CC(F)N1C=CCC1=O
C=CN1C=CCC1=O.F	224 ± 3
CC(F)[N+]1=CCC=C1[O-]	224 ± 3
CC(F)/N=C/CC=C=O	233 ± 3
CC(F)/N=C/C=C\C=O	249 ± 3
C=CF.O=C1CCC=N1	297 ± 3
CC(F)n1cccc1O	307 ± 3

From C[C@H]1SCC[C@@]1(Cl)CS
CC1=C(CS)CCS1.Cl	205 ± 3
CC1SCC/C1=C\S.Cl	221 ± 3
CC1SCC=C1CS.Cl	227 ± 3
C[C@H]1SC[C@H](Cl)[C@@H]1CS	275 ± 3
C=CC(Cl)(CS)CCS	311 ± 9
C[C@@H]1C[C@@](S)(Cl)CCS1	365 ± 9
SCC1(Cl)CCSCC1	418 ± 3

From CSc1cn[nH]c1C
CSc1c[nH]nc1C	211 ± 2
CSC1=CN=NC1C	231 ± 2
CSC(=C=N)C(C)=N	374 ± 2

From CS/C=N/SC#N
CSC#N.N=C=S	156 ± 2
CN(C=S)SC#N	262 ± 2

From C[C@]12CO[C@H](CS1)C2
CC1=COC(CS)C1	278 ± 9
CC1(CO)CC=CS1	291 ± 3
C=C1COC(CS)C1	321 ± 2
CC1(C=O)CCCS1	346 ± 9
CC1(CO)C=CCS1	353 ± 2

From C[C@H]1N[C@@H](N)O[C@@H]1C
C[C@@H](O)[C@@H](C)NC=N	172 ± 2
C[C@@H](O)[C@@H](C)/N=C/N	202 ± 2
C[C@@H](O)[C@@H](C)/N=C\N	216 ± 3
C[C@H]1N=CO[C@@H]1C.N	226 ± 2
C[C@@H](N)[C@@H](C)OC=N	314 ± 2
C=CC(C)OC(N)N	317 ± 2

From NC/N=C(\S)CNN
NNC/C([S-])=N/C[NH3+]	42 ± 2
C=C(S)NCN.N=N	182 ± 2
NCN/C(S)=C\NN	290 ± 2

From CSN(O)/C=C\CO
C=S.OCC/C=N\O	158 ± 2
CS.O=N/C=C\CO	222 ± 2

From CC(=C=O)PO.ClCC1CC=N1
C=C(PO)C(=O)[C@H]1C[C@H](CCl)N1	152 ± 4
CC(=C=O)P(O)N1CCC1CCl	185 ± 4

From C[C@H]1/C(=C(/N)O)[C@H]1C(=O)O
C/C=C(\C=C(O)O)C(=N)O	123 ± 3
C/C=C(/C=C(O)O)C(=N)O	130 ± 3
C[C@H]1/C(=C(/[NH3+])[O-])[C@H]1C(=O)O	159 ± 3
C[C@H]1[C@H](C(=N)O)[C@H]1C(=O)O	210 ± 3
C[C@@H]1[C@H](C(=O)O)[C@@H]1C(=N)O	255 ± 3
C[C@H]1C(=C=N)[C@H]1C(=O)O.O	270 ± 3
CC1C=C1C(=N)O.O=CO	324 ± 3